Computed reactions, easiest found (electronic energies, gas phase; relative to separate molecules; products apart, ions in contact; closed-shell steps only)

{"reactant": "C/C(=C/N)C(=C=O)CF", "reactions_kcal_mol": [{"product": "CC1=C[NH2+]C([O-])=C1CF", "barrier": 2.5, "reaction_energy": 1.1, "error": 0.6, "type": "ring closure (ring of 5)"}, {"product": "C/C(C=N)=C(/C=O)CF", "barrier": 35.7, "reaction_energy": 2.4, "error": 0.6, "type": "[1,5] hydrogen shift"}, {"product": "CC1=C(CF)C(=O)C1N", "barrier": 38.6, "reaction_energy": 0.9, "error": 0.7, "type": "ring closure (ring of 4)"}, {"product": "C[C@@]1(C=N)C(=O)[C@H]1CF", "barrier": 48.5, "reaction_energy": 20.5, "error": 0.6}]}

---

{"reactant": "O=C=COC(=O)OF", "reactions_kcal_mol": [{"product": "O=C1C=[O+]C(=O)O1.[F-]", "barrier": 14.4, "reaction_energy": -16.1, "error": 2.1, "type": "loss of fluoride"}, {"product": "O=C=O.O=CF.[C-]#[O+]", "barrier": 35.0, "reaction_energy": -125.5, "error": 2.1}]}

---

{"reactant": "C=C(C(C)=O)/C(O)=C/C", "reactions_kcal_mol": [{"product": "CC(=O)C1=C(O)C(C)C1", "barrier": 39.6, "reaction_energy": -0.3, "error": 0.4, "type": "ring closure (ring of 4)"}, {"product": "C/C(O)=C1\\CC(C)C1=O", "barrier": 43.4, "reaction_energy": -3.5, "error": 0.4}, {"product": "C=C1C(=O)[C@@H](C)[C@@]1(C)O", "barrier": 46.2, "reaction_energy": 9.1, "error": 0.4}, {"product": "CC(=O)[C@@]1(C)C(=O)[C@@H]1C", "barrier": 57.4, "reaction_energy": 14.0, "error": 0.4}, {"product": "C=C(C(C)=O)C(=O)CC", "barrier": 68.0, "reaction_energy": -6.4, "error": 0.4, "type": "[1,3] hydrogen shift"}]}

---

{"reactant": "COC(O)(S)C=C=O", "reactions_kcal_mol": [{"product": "COC(=O)C=C=O.S", "barrier": 25.2, "reaction_energy": -12.6, "error": 0.6, "type": "loss of hydrogen sulfide"}, {"product": "CO.O=C=CC(O)=S", "barrier": 32.9, "reaction_energy": -1.1, "error": 0.6, "type": "loss of methanol"}, {"product": "COC(=S)C=C=O.O", "barrier": 37.2, "reaction_energy": -5.3, "error": 0.6, "type": "loss of water"}, {"product": "CO.O=C=CC(=O)S", "barrier": 40.7, "reaction_energy": -1.6, "error": 0.6, "type": "loss of methanol"}, {"product": "COC(O)([S-])CC#[O+]", "barrier": 44.5, "reaction_energy": 34.5, "error": 0.7, "type": "[1,3] hydrogen shift"}, {"product": "C=C=O.COC(=O)S", "barrier": 52.5, "reaction_energy": -7.0, "error": 0.6, "type": "loss of ketene"}, {"product": "C=O.O=C/C=C(\\O)S", "barrier": 54.1, "reaction_energy": -0.1, "error": 0.6, "type": "loss of formaldehyde"}]}

---

{"reactant": "BCC(C)C=C.C=c1ooc(=S)c1=C", "reactions_kcal_mol": [{"product": "C=CC(C)CBCc1ooc(=S)c1C", "barrier": 12.8, "reaction_energy": -50.5, "error": 1.0, "type": "addition"}, {"product": "BCC(C)/C=C/SC1=C(C)C(=C)OO1", "barrier": 44.3, "reaction_energy": -17.3, "error": 1.0, "type": "addition"}]}

---

{"reactant": "CCNC(C)(OC)C(=N)C=O", "reactions_kcal_mol": [{"product": "CCN1[C@@](N)(C=O)[C@]1(C)OC", "barrier": 70.1, "reaction_energy": 9.5, "error": 0.8}]}

---

{"reactant": "CCN(C)O[C@@H]1CO[C@H]1O", "reactions_kcal_mol": [{"product": "CCN(C)OC(C=O)CO", "barrier": 41.0, "reaction_energy": -10.1, "error": 0.7}, {"product": "C/C=N\\C.O[C@@H]1CO[C@H]1O", "barrier": 60.8, "reaction_energy": -15.8, "error": 0.7}, {"product": "C=CON(C)CC.O=CO", "barrier": 61.0, "reaction_energy": -10.4, "error": 0.8, "type": "retro-[2+2] cycloaddition"}, {"product": "C=O.CCN(C)O/C=C/O", "barrier": 63.5, "reaction_energy": 20.3, "error": 0.7, "type": "retro-[2+2] cycloaddition"}]}

---

{"reactant": "CN1CC1(O)C(=S)C#N", "reactions_kcal_mol": [{"product": "C=NC/C(O)=C(/S)C#N", "barrier": 30.5, "reaction_energy": -19.6, "error": 0.7}, {"product": "C=[N+](C)/C(O)=C(\\[S-])C#N", "barrier": 36.5, "reaction_energy": -0.5, "error": 2.1, "type": "ring opening"}, {"product": "C=[N+](C)/C(O)=C(/[S-])C#N", "barrier": 37.0, "reaction_energy": -7.7, "error": 2.1, "type": "ring opening"}, {"product": "CNCC(=O)C(=S)C#N", "barrier": 41.3, "reaction_energy": -13.6, "error": 0.6}]}